[1,2] hydrogen shift, calculated barrier and reaction energy (gas phase, no zero-point energy; closed-shell steps only; machine-learned potential, ±0.02 eV)

barrier, reaction energy in eV
CN/C(C)=C(F)/C=N\S | CN/C(C)=C(F)/C=[NH+]\[S-] | 2.14 | 0.21
N/C=C(\Cl)CCO | N[C]C(Cl)CCO | 2.65 | 1.20
O=c1ccoc(C(F)(F)F)c1 | O=C1C=C(C(F)(F)F)O[C]C1 | 3.42 | 2.76
CNCC(Cl)=C1NN1 | CNC/C(Cl)=C1/[N-][NH2+]1 | 1.92 | 0.81
Nc1[nH]ncc1O | NC1=[NH+]N=CC1[O-] | 2.90 | 1.85
CN1CC(=N)/C(=N\O)C(F)O1 | CN1CC(=N)/C(=[NH+]\[O-])C(F)O1 | 2.76 | 0.43
O=c1cc(B(O)O)cc[nH]1 | O=C1C=C(B(O)O)C=[C-][NH2+]1 | 4.38 | 3.57
CC/C(=C\N)CC=S | CC/C(C=[NH2+])=C/C[S-] | 1.59 | 1.18
N=C1C=C(Cl)[C]N1 | N=C1C=C(Cl)C=N1 | 2.15 | -1.42
CN1CN=C(O)C1 | C[NH+]1[CH-]C(O)=NC1 | 2.95 | 1.59